Isomers by computed energy, kJ/mol (gas phase, no zero-point energy; best shapes found; machine-learned potential, ±3 kJ/mol)

CC(=O)NCF < C/C(O)=N\CF < CC(=N)OCF < C=C(O)NCF
0, 57, 66, 95

C/N=C1\SCCC=C1Cl < CNC1=C(Cl)C=CCS1 < C=C/C=C(/Cl)C(=S)NC < CN=C=C(Cl)/C=C\CS < CN1C2=C(Cl)C1CCS2
0, 12, 34, 142, 255